Isomers, calculated energies in kcal/mol (electronic energies, gas phase; best shapes found; from a machine-learned potential)

isomer,energy
CBOCC[Si](C)(C)C,0.0
CBOC(C)[Si](C)(C)C,2.3 ± 0.6
C[BH2-][O+]1CC1[Si](C)(C)C,64.9 ± 0.6

isomer,energy
O=CCC(=O)/C(S)=N/O,0.0
O=NC(=S)C(=O)CCO,37.5 ± 2.1
OC1=CCON(O)C1=S,40.0 ± 0.6
O=C1CCON(O)C1=S,40.0 ± 0.6
O=CCCON([O-])C#[S+],80.8 ± 0.6

isomer,energy
C=C(F)/C=C/C,0.0
C=C=CC(C)F,15.8 ± 0.4
C=C1[C@H](C)[C@H]1F,27.0 ± 0.4

isomer,energy
COC1=C(N)PC(SC)C1,0.0
CO[C@]12C[C@H](SC)P1[C@@H]2N,14.8 ± 0.7
CO[C@]12C[C@@H](SC)P1[C@H]2N,16.6 ± 0.7
COC1=C([NH3+])[P-]C(SC)C1,44.4 ± 0.7
COC1=C([NH-])[PH2+]C(SC)C1,53.1 ± 0.7

isomer,energy
O=C1CC=CC(F)(Br)C1,0.0
OC1=CC=CC(F)(Br)C1,5.3 ± 0.6
OC1=CC(F)(Br)C=CC1,5.5 ± 0.6
CC(F)(Br)/C=C\C=C=O,20.5 ± 0.6

isomer,energy
C=C1C=COC(C)=C1C,0.0
C=C1OC=CC(C)=C1C,3.8 ± 0.4
C=C1C[C@H]2O[C@@]2(C)C1=C,19.0 ± 0.4
C=C=C(C)C(=C)/C=C\O,35.4 ± 0.4
CC1=C(C)C2=CC(C2)O1,74.5 ± 0.4

isomer,energy
C[C@H]1C=N[C@H](C)O1,0.0
CC1C=NCCO1,8.3 ± 0.5
C/C=C/NCC=O,12.2 ± 0.5
C/C=C\NCC=O,15.4 ± 0.5
C=C/C=N\CCO,20.0 ± 0.5
C=C/N=C\C(C)O,20.4 ± 0.5

isomer,energy
CC(F)(S)/C(=N\O)C(N)(N)S,0.0
C[C@]1(F)S[C@@]1(NO)C(N)(N)S,6.1 ± 0.8
C[C@](F)(S)/C(=N\O)[C@@](N)([NH3+])[S-],11.1 ± 0.8
C[C@](F)(S)/C(=N\O)[C@](N)([NH3+])[S-],12.8 ± 0.8

isomer,energy
CCC(Br)ON,0.0
CC(CBr)ON,2.2 ± 0.4
CC(Br)CON,4.1 ± 0.4
NOCCCBr,5.2 ± 0.4

isomer,energy
CC(=O)N(C=O)C/C=C(\C)S,0.0
CC(=O)C(CNC=O)C(C)=S,3.1 ± 0.8
CC(=O)C(C/N=C\O)C(C)=S,16.7 ± 0.8
CC(=S)[C@H]1CN(C=O)[C@]1(C)O,17.0 ± 0.8
C=C(O)N(C=O)C/C=C(\C)S,20.5 ± 0.8